Addition, calculated (electronic energies, gas phase; relative to separate molecules; closed-shell steps only; ±0.03 eV)

(reaction energy; eV)
Brc1ccc[nH]1.Cl>>ClC1CC=C(Br)N1  0.07
C#N.CP(C)c1ccc[nH]1>>CP(C)c1cccn1C=N  -0.48
NCc1ccc[nH]1.O=CO>>NCC1=CCC(OC=O)N1  0.16
CBC.Fc1ccc[nH]1>>CB(C)[C@@H]1C=C[C@@H](F)N1  -0.69
Nc1ccccc1.O=Cc1ccc[nH]1>>NC1=CC=CC[C@@H]1[C@H]1C=NC(C=O)=C1  1.40
C#N.C=CCc1ccc[nH]1>>C=NC/C=C\c1ccc[nH]1  -0.31
Cl.FC(F)(F)c1ccc[nH]1>>FC(F)(F)C1(Cl)C=CCN1  0.31
CC(=O)O.FCc1ccc[nH]1>>CC(=O)OC1C=C(CF)NC1  0.34
Brc1ccc[nH]1.C1=CCC=C1>>BrC1=NC=CC1C1CC=CC1  -0.33
CC(=O)O.O=C(O)c1ccc[nH]1>>CC(O)(O)OC(=O)c1ccc[nH]1  0.08
CS(=O)(=O)c1ccc[nH]1.O=CO>>C=S(=O)(OC(O)O)c1ccc[nH]1  1.98
Fc1ccc[nH]1.O=CO>>O=COC1CC=C(F)N1  0.05
C=P.CS(=O)(=O)c1ccc[nH]1>>CS(=O)(=O)c1cccn1CP  -0.81
CN(C)c1ccc[nH]1.P>>CN(C)C1=CC(P)CN1  -0.19
CP(C)c1ccc[nH]1.[SiH4]>>CP(C)C1=CC([SiH3])CN1  -0.13